Easiest reactions found, calculated (gas phase, electronic energies; reactants and products apart; closed-shell steps only; from a machine-learned potential)

{
  "reactant": "C[Si](C)(Cl)CN.Cl",
  "reactions_kj_mol": [
    {
      "product": "CN.C[Si](C)(Cl)Cl",
      "barrier": 152,
      "reaction_energy": -111,
      "error": 2
    },
    {
      "product": "C.C[Si](Cl)(Cl)CN",
      "barrier": 159,
      "reaction_energy": -109,
      "error": 2
    }
  ]
}

{
  "reactant": "CCC1=C(COC)N1",
  "reactions_kj_mol": [
    {
      "product": "C=C1NC1CC.C=O",
      "barrier": 166,
      "reaction_energy": -73,
      "error": 2,
      "type": "loss of formaldehyde"
    },
    {
      "product": "C.C=C1N=C1COC",
      "barrier": 294,
      "reaction_energy": -4,
      "error": 9,
      "type": "loss of methane"
    },
    {
      "product": "CCC1=C=N1.COC",
      "barrier": 329,
      "reaction_energy": 90,
      "error": 2
    },
    {
      "product": "CCC1=NC1COC",
      "barrier": 338,
      "reaction_energy": -138,
      "error": 9,
      "type": "[1,3] hydrogen shift"
    },
    {
      "product": "CCC1N=C1COC",
      "barrier": 340,
      "reaction_energy": -125,
      "error": 9,
      "type": "[1,3] hydrogen shift"
    }
  ]
}

{
  "reactant": "C=CO.C[Si](C)(Cl)CBr",
  "reactions_kj_mol": [
    {
      "product": "C.C=CO[Si](C)(Cl)CBr",
      "barrier": 202,
      "reaction_energy": -98,
      "error": 3
    },
    {
      "product": "C=CO[Si](C)(C)Cl.CBr",
      "barrier": 216,
      "reaction_energy": -99,
      "error": 3
    },
    {
      "product": "C[C@H](O)[C@H](Br)[Si](C)(C)Cl",
      "barrier": 284,
      "reaction_energy": -96,
      "error": 3,
      "type": "addition"
    },
    {
      "product": "C[C@H](O)[C@@H](Br)[Si](C)(C)Cl",
      "barrier": 330,
      "reaction_energy": -101,
      "error": 3,
      "type": "addition"
    }
  ]
}

{
  "reactant": "C=CO.C[Si](C)(Cl)CO",
  "reactions_kj_mol": [
    {
      "product": "CC(O)OC[Si](C)(C)Cl",
      "barrier": 190,
      "reaction_energy": -100,
      "error": 3,
      "type": "addition"
    },
    {
      "product": "C[Si](C)(Cl)COCCO",
      "barrier": 259,
      "reaction_energy": -56,
      "error": 3,
      "type": "addition"
    },
    {
      "product": "C[C@H](O)C[Si@](C)(Cl)CO",
      "barrier": 283,
      "reaction_energy": -97,
      "error": 3,
      "type": "addition"
    }
  ]
}

{
  "reactant": "CCNOC(N)S",
  "reactions_kj_mol": [
    {
      "product": "CCNOC([NH3+])[S-]",
      "barrier": 134,
      "reaction_energy": 67,
      "error": 2,
      "type": "[1,3] hydrogen shift"
    },
    {
      "product": "CCNOC=N.S",
      "barrier": 144,
      "reaction_energy": 39,
      "error": 2,
      "type": "loss of hydrogen sulfide"
    },
    {
      "product": "CCNO.N=CS",
      "barrier": 247,
      "reaction_energy": 61,
      "error": 2
    },
    {
      "product": "CC=N.NC(O)S",
      "barrier": 250,
      "reaction_energy": -91,
      "error": 2
    }
  ]
}

{
  "reactant": "CSC1(N)CCC1=O",
  "reactions_kj_mol": [
    {
      "product": "C=S.NC1=C(O)CC1",
      "barrier": 200,
      "reaction_energy": 178,
      "error": 2
    },
    {
      "product": "C=C.CSC(N)=C=O",
      "barrier": 215,
      "reaction_energy": 143,
      "error": 2,
      "type": "retro-[2+2] cycloaddition"
    },
    {
      "product": "C=C(N)SC.C=C=O",
      "barrier": 241,
      "reaction_energy": 99,
      "error": 2,
      "type": "retro-[2+2] cycloaddition"
    },
    {
      "product": "CS.N[C@]12C[C@H]1C2=O",
      "barrier": 257,
      "reaction_energy": 189,
      "error": 2,
      "type": "loss of methanethiol"
    }
  ]
}

{
  "reactant": "CSC[Si](C)(C)Cl.N",
  "reactions_kj_mol": [
    {
      "product": "C.CSC[Si](C)(N)Cl",
      "barrier": 244,
      "reaction_energy": -63,
      "error": 2
    },
    {
      "product": "CSC.C[Si](C)(N)Cl",
      "barrier": 247,
      "reaction_energy": -58,
      "error": 2
    }
  ]
}

{
  "reactant": "C=CC=C.CC(=O)CC[Si](C)(C)Cl",
  "reactions_kj_mol": [
    {
      "product": "C=CC(C)OC(=C)CC[Si](C)(C)Cl",
      "barrier": 219,
      "reaction_energy": -4,
      "error": 9,
      "type": "addition"
    },
    {
      "product": "C/C=C\\CC[Si](C)(Cl)CCC(C)=O",
      "barrier": 241,
      "reaction_energy": -74,
      "error": 9,
      "type": "addition"
    }
  ]
}

{
  "reactant": "CC(=O)O.C[Si](C)(Cl)CCCl",
  "reactions_kj_mol": [
    {
      "product": "CC(C)(O)O[Si](C)(Cl)CCCl",
      "barrier": 237,
      "reaction_energy": -93,
      "error": 3
    },
    {
      "product": "CC(C)=O.C[Si](O)(Cl)CCCl",
      "barrier": 311,
      "reaction_energy": -65,
      "error": 3
    },
    {
      "product": "CC(=O)CCCl.C[Si](C)(O)Cl",
      "barrier": 326,
      "reaction_energy": -67,
      "error": 3
    },
    {
      "product": "CC(O)(O)C(Cl)C[Si](C)(C)Cl",
      "barrier": 348,
      "reaction_energy": -1,
      "error": 3,
      "type": "addition"
    }
  ]
}

{
  "reactant": "C=C/C=C/OC.C[Si](C)(C)Cl",
  "reactions_kj_mol": [
    {
      "product": "C/C=C\\C(C[Si](C)(C)Cl)OC",
      "barrier": 231,
      "reaction_energy": -72,
      "error": 3,
      "type": "addition"
    },
    {
      "product": "COC/C=C\\CC[Si](C)(C)Cl",
      "barrier": 263,
      "reaction_energy": -49,
      "error": 9,
      "type": "addition"
    }
  ]
}

{
  "reactant": "C=C(N)[SiH]1CCN1",
  "reactions_kj_mol": [
    {
      "product": "C=C.C=C(N)[SiH]=N",
      "barrier": 234,
      "reaction_energy": 185,
      "error": 2,
      "type": "retro-[2+2] cycloaddition"
    },
    {
      "product": "CC(=N)[SiH]1CCN1",
      "barrier": 273,
      "reaction_energy": 2,
      "error": 2,
      "type": "[1,3] hydrogen shift"
    },
    {
      "product": "C=C(N)[SiH]1[CH-]C[NH2+]1",
      "barrier": 326,
      "reaction_energy": 205,
      "error": 2,
      "type": "hydrogen shift"
    },
    {
      "product": "C=C(N)/[SiH]=N\\CC",
      "barrier": 423,
      "reaction_energy": 109,
      "error": 2
    }
  ]
}

{
  "reactant": "C=[N+](C)[O-].C[Si](C)(Cl)CC#N",
  "reactions_kj_mol": [
    {
      "product": "CN1CN=C(C[Si](C)(C)Cl)O1",
      "barrier": 61,
      "reaction_energy": -96,
      "error": 3,
      "type": "[3+2] cycloaddition"
    }
  ]
}